Calculated relative energies of isomers, eV (gas phase, no zero-point energy; best shapes found)

isomer,energy
C/C(C=O)=C(\C=O)NN,0.00
C=C(C=O)/C(=C/O)NN,0.45 ± 0.03
N/N=C1/C(=C\O)CC1O,0.49 ± 0.03
NNC1=C(C=O)CC1O,0.53 ± 0.03
NN[C@]12O[C@H]1C[C@@H]2C=O,1.41 ± 0.03
NN[C@]12O[C@H]1C/C2=C/O,1.78 ± 0.03

isomer,energy
CCC(=O)/C(=C\O)C(C)(S)S,0.00
CC/C(O)=C(\C=O)C(C)(S)S,0.39 ± 0.03
C/C=C(O)/C(=C\O)C(C)(S)S,0.54 ± 0.03

isomer,energy
CC[C@H]1[C@@H](O)C(=O)OC1(C)C,0.00
CC/C(=C/O)C(C)(C)OC=O,0.93 ± 0.02
C[C@H]1/C(=C/O)C(C)(C)O[C@H]1O,0.96 ± 0.02
C/C=C1/[C@H](O)[C@@H](O)OC1(C)C,1.08 ± 0.02

isomer,energy
CS(=O)(=O)C/C([O-])=C/CC=O,0.00
CS(=O)(=O)C/C(O)=C/C=C/[O-],0.41 ± 0.03
CS(=O)(=O)C/C([O-])=C/C1CO1,1.09 ± 0.03
CS(=O)([O-])=C/C(O)=C/C1CO1,1.46 ± 0.03
CO/C(=C\C1CO1)CS(=O)[O-],1.60 ± 0.03
[CH2-]O/C=C\C(=O)CS(C)(=O)=O,2.54 ± 0.04

isomer,energy
C/C([O-])=C\C#N,0.00
C/C(C#N)=C\[O-],0.15 ± 0.02
C=C([O-])CC#N,0.72 ± 0.02
C=C(O)[CH-]C#N,1.22 ± 0.02
C/C(O)=[C-]\C#N,1.49 ± 0.02
C#C/N=C(\C)[O-],1.52 ± 0.02
CC([O-])=C=C=N,1.73 ± 0.02
C=C([O-])C=C=N,2.10 ± 0.02
CC(=O)C1[C-]=N1,2.23 ± 0.02

isomer,energy
ONC1=CC(O)NNC1,0.00
NNCC(/C=C/O)=N\O,0.13 ± 0.03
NNC/C(=C/C=O)NO,0.18 ± 0.03
NNC/C(=C\CO)N=O,1.10 ± 0.03

isomer,energy
C=C([O-])CC(C)(C)C,0.00
C=C(O)[CH-]C(C)(C)C,1.36 ± 0.02
[CH2-]C(C)(C)CC(C)=O,1.75 ± 0.02
[CH-]=C(O)CC(C)(C)C,1.79 ± 0.01
C=C([CH2-])OC(C)(C)C,1.83 ± 0.01
C=C(C[C-](C)C)OC,2.80 ± 0.09

isomer,energy
[O-]/C(=C\C(F)(F)F)Cc1ccc(F)cc1,0.00
O/C(=C\C(F)(F)F)[CH-]c1ccc(F)cc1,0.72 ± 0.05
[CH2-]/C(=C/C(F)(F)F)Oc1ccc(F)cc1,1.59 ± 0.05
O/C(=C\C(F)(F)F)Cc1c[c-]c(F)cc1,1.85 ± 0.05

isomer,energy
CC1=C(F)SCC1,0.00
C/C=C(/C)C(F)=S,0.28 ± 0.02
CC1(C(F)=S)CC1,0.55 ± 0.02
CC1=C(F)[SH+]C[CH-]1,2.71 ± 0.02

isomer,energy
CC1SC1(C)C,0.00
C/C=C(/C)SC,0.27 ± 0.02
C=C(CC)SC,0.28 ± 0.02